Loss of water: 11 computed examples (gas phase, no zero-point energy; products apart; closed-shell steps only; machine-learned potential, ±0.6 kcal/mol)

(reaction energy, barrier; kcal/mol)
C=C(/N=C/C)O/N=C(/C)O>>C=C=NOC(=C)/N=C/C.O  43  91
C=C(O)CC(N)(O)NO>>C=C(O)CC(=N)NO.O  9  60
CN(/C=C/CO)C[SiH3]>>C=C=CN(C)C[SiH3].O  25  81
COCN(C)/C=C/CCO>>C=C/C=C/N(C)COC.O  8  72
CP(C)C(C)(O)F>>C=C(F)P(C)C.O  21  75
O[C@@H]1NOC(F)=N[C@H]1Br>>FC1=NC(Br)C=NO1.O  6  56
BN[C@@H](C)[C@@H](O)CC>>BNC(C)/C=C/C.O  15  73
C=C(C1=CC1)C(N)(O)O>>C=C(C(=N)O)C1=CC1.O  6  50
C=CS/C(O)=C/C(C)O>>C=CSC(=O)/C=C/C.O  -6  24
O[C@@]1([C@@H](F)S)CCCO1>>F/C(S)=C1\CCCO1.O  25  72
CC(O)C(=S)Br>>C=CC(=S)Br.O  13  73